Computed barriers for different R in [R]C=O with pyridine (addition) (electronic energies, gas phase; relative to separate molecules; lowest routes found; ±3 kJ/mol)

R = trimethylsilyl: C[Si](C)(C)C=O.c1ccncc1 → C[Si](C)(C)C(=O)C1C=CCN=C1

| R | barrier (kJ/mol) | reaction energy (kJ/mol) |
|---|---|---|
| trimethylsilyl | 188 | 14 |
| dimethylphosphino | 200 | 22 |
| H | 209 | 19 |
| mercapto | 213 | 24 |
| fluoro | 223 | 27 |